Lowest calculated barriers found (electronic energies, gas phase; products apart; closed-shell steps only)

reaction, barrier, reaction energy (kcal/mol)
CCC(C)(C)CSCN>>C=N.CCC(C)(C)CS,53.6 ± 0.6,21.6 ± 0.6
CCC(C)(C)CSCN>>CCC(C)(C)C=S.CN,58.0 ± 0.6,21.7 ± 0.6
CN=C=C=NC>>C=N[C]/C=N\C,37.6 ± 0.5,1.4 ± 0.4
CN=C=C=NC>>C/N=C(/C)C#N,47.4 ± 2.0,-52.4 ± 0.4
CC(F)C#CNN>>CC=C=[C-][NH+]=N.F,47.1 ± 0.5,33.3 ± 0.5
CC(F)C#CNN>>C=CC#CNN.F,56.2 ± 0.5,12.1 ± 0.5
CC(F)C#CNN>>CC(F)/C=[C-]/[NH+]=N,61.8 ± 0.5,16.3 ± 0.5
CCC#COC(O)CC>>CCC=C=O.CCC=O,22.0 ± 0.4,-15.7 ± 0.4
CCC#COC(O)CC>>CCC#CO.CCC=O,43.6 ± 0.4,13.8 ± 0.4